Computed reactant, transition state and product (gas phase, electronic energies; from a machine-learned potential, ±0.5 kcal/mol)

CON(CF)CS → CO[NH+](CF)C[S-] ([1,3] hydrogen shift)

15
reactant, positions in Å
C 1.08 -0.43 -1.59
O 0.51 -1.24 -0.57
N -0.26 -0.53 0.39
C -1.49 -0.06 -0.16
F -2.41 -1.09 -0.17
C 0.55 0.47 1.07
S -0.16 0.93 2.66
H 1.66 -1.12 -2.20
H 1.75 0.33 -1.19
H 0.32 0.04 -2.22
H -1.41 0.29 -1.19
H -1.86 0.72 0.49
H 1.53 0.03 1.20
H 0.66 1.42 0.52
H -0.20 -0.31 3.15

15
transition state, 31 kcal/mol above the reactant
C 1.07 -0.78 -1.39
O 0.47 -1.31 -0.21
N -0.20 -0.33 0.56
C -1.48 0.06 -0.04
F -2.29 -1.03 -0.05
C 0.60 0.86 1.01
S -0.04 0.95 2.69
H 1.51 -1.65 -1.87
H 1.85 -0.06 -1.14
H 0.34 -0.33 -2.06
H -1.33 0.40 -1.06
H -1.89 0.83 0.60
H 1.65 0.57 0.96
H 0.42 1.73 0.37
H -0.40 -0.47 1.81

15
product, 22 kcal/mol relative to the reactant
C 1.01 -0.67 -1.45
O 0.44 -1.30 -0.31
N -0.18 -0.38 0.58
C -1.50 0.05 0.10
F -2.30 -1.05 0.01
C 0.66 0.82 1.07
S -0.03 1.29 2.62
H 1.48 -1.48 -1.99
H 1.76 0.06 -1.17
H 0.25 -0.21 -2.08
H -1.38 0.49 -0.89
H -1.88 0.75 0.84
H 1.67 0.41 1.12
H 0.60 1.57 0.28
H -0.32 -0.91 1.45

Changing bonds at start, saddle and product (Å; atoms numbered as listed): S7–H15 1.34, 1.71, 2.51; N3–H15 2.77, 1.27, 1.03


C=C(O)C1(CO)CC1 → C=O.CC(O)=C1CC1 (loss of formaldehyde)

18
reactant, positions in Å
C 0.43 -2.00 0.64
C 0.32 -0.69 0.86
O 0.73 -0.07 2.01
C -0.20 0.30 -0.12
C 0.87 1.17 -0.72
O 1.74 0.45 -1.56
C -1.37 -0.07 -0.98
C -1.55 0.91 0.14
H 0.10 -2.41 -0.29
H 0.84 -2.67 1.39
H 1.13 -0.72 2.59
H 0.40 1.93 -1.35
H 1.42 1.68 0.07
H 2.04 -0.32 -1.07
H -1.36 0.31 -1.99
H -1.80 -1.05 -0.86
H -2.08 0.58 1.02
H -1.68 1.96 -0.10

18
transition state, 47 kcal/mol above the reactant
C 0.96 -1.74 0.22
C 0.23 -0.67 0.85
O 0.51 -0.27 2.09
C -0.41 0.24 0.01
C 1.00 1.06 -0.78
O 1.87 0.26 -1.28
C -1.56 0.04 -0.90
C -1.59 1.10 0.20
H 0.35 -2.32 -0.47
H 1.55 -2.36 0.89
H 1.14 -0.88 2.49
H 0.35 1.60 -1.49
H 1.31 1.71 0.06
H 1.64 -1.09 -0.48
H -1.46 0.38 -1.92
H -2.18 -0.83 -0.76
H -2.23 0.93 1.06
H -1.51 2.13 -0.11

18
product, 26 kcal/mol relative to the reactant
C 0.68 -1.82 -0.20
C 0.09 -0.61 0.45
O 0.90 0.04 1.35
C -1.14 -0.17 0.25
C 2.53 1.70 -0.62
O 3.17 0.75 -0.22
C -2.44 -0.40 -0.39
C -2.19 0.79 0.55
H -0.03 -2.26 -0.89
H 0.95 -2.56 0.55
H 1.82 -0.07 1.07
H 2.97 2.41 -1.34
H 1.51 1.89 -0.27
H 1.59 -1.56 -0.74
H -2.55 -0.18 -1.45
H -3.07 -1.19 -0.03
H -2.66 0.76 1.52
H -2.14 1.78 0.10

Bond lengths, start to saddle to product (Å; atoms in order): C4–C5 1.51, 1.81, 4.21; O6–H14 0.96, 1.58, 2.85; C1–H14 2.89, 1.17, 1.09